Calculated reactions, lowest barriers found (electronic energies, gas phase; products apart; closed-shell steps only; from a machine-learned potential, ±0.6 kcal/mol)

reaction, reaction energy, barrier (kcal/mol)
CC(=N)CC(N)/N=C/O>>CC(=N)CC(N)NC=O  -11.1  35.6
CC(=N)CC(N)/N=C/O>>C=C(C)N.N=C/N=C/O  20.9  44.2
CC(=N)CC(N)/N=C/O>>C=C1C[C@H](N)N[C@H](O)N1  -0.6  50.6
CC(=N)CC(N)/N=C/O>>CC1=C[C@H](N)N[C@H](O)N1  -1.3  56.5
C=C(C)[Si](C)(Cl)CCC>>C=C(C)[Si](=C)CCC.Cl  81.1  81.0
C=C(C)[Si](C)(Cl)CCC>>CC1(C)CCC[Si]1(C)Cl  -12.9  94.9
C=C(C)[Si](C)(Cl)CCC>>C.C=C(C)/[Si](Cl)=C\CC  55.7  96.7
C=C(C)[Si](C)(Cl)CCC>>C[C@H]1CCCC[Si@]1(C)Cl  -17.0  100.1
N=C(C(N)=S)C(O)CCO>>N=C(S)C(=N)C(O)CCO  14.5  46.1
N=C(C(N)=S)C(O)CCO>>N=CC(N)=S.O=CCCO  19.9  88.4
N=C(C(N)=S)C(O)CCO>>CCO.N=C(C=O)C(N)=S  21.2  91.7
N=C(C(N)=S)C(O)CCO>>C=O.CC(O)C(=N)C(N)=S  21.8  93.5
N=C(C(N)=S)C(O)CCO>>N#CC(N)=S.OCCCO  23.0  105.4